Easiest reactions found, calculated (electronic energies, gas phase; reactants and products apart; closed-shell steps only)

product, barrier, reaction energy (kJ/mol)

Start: C=C(NC)NN.CNC(=O)P
CN/C(CC(O)(P)NC)=N\N	65 ± 3	-26 ± 3

---

Start: CC(=O)/C=N\N.FCC1CSC1
CC(=O)[C@@H](C[C@H](CF)C[S-])N=[NH2+]	242 ± 9	124 ± 9

---

Start: C/C(Br)=C/C(O)C=C=N
C#CN.C/C(Br)=C/C=O	199 ± 3	110 ± 3
C/C(Br)=C/C=C\C#N.O	201 ± 3	-82 ± 3
C#CNC(C)(Br)/C=C\O	210 ± 3	59 ± 3
C/C(Br)=C/C=O.C=C=N	267 ± 3	51 ± 3
CC(Br)=C=CC=C=N.O	301 ± 3	93 ± 3
CC1(Br)CC(O)=CC1=N	310 ± 3	-155 ± 3
C=C(C)Br.N=C=CC=O	344 ± 3	41 ± 3